[4+2] cycloaddition, calculated barrier and reaction energy (gas phase, electronic energies; relative to separate molecules; closed-shell steps only; ±0.8 kcal/mol)

barrier, reaction energy in kcal/mol
CCc1ncoc1C.N#CC1=CC1F → CCC1=N[C@H]2O[C@]1(C)[C@@]1(C#N)[C@@H]2[C@@H]1F: 7.8, -34.1
CC#CC(C)=S.S=C(Cl)C1CS1 → CC1=C=C(C)SC(Cl)(C2CS2)S1: 12.5, -17.5
C=C(O)C=S.SP1C=CCC1 → OC1=CS[C@H]2CCP(S)[C@H]2C1: 17.7, -33.4
C=C(Cl)C=C=O.CC1=C(S)PC1 → C[C@]12CP[C@@]1(S)C(=O)C=C(Cl)C2: 21.5, -48.3
COC1C=C1C.O=C/C=C/CF → CO[C@H]1[C@@H]2OC=C[C@H](CF)[C@]12C: 21.6, -46.3
C=C(Cl)C=C=O.CC1=C(S)PC1 → C[C@]12CP[C@@]1(S)CC(Cl)=CC2=O: 25.3, -48.4
C#CP/C=C/F.C=C1CCC1=O → C#CP[C@H]1CC2=C(CC2)O[C@@H]1F: 28.9, -26.8
C=C(CF)N=N.OCC1CC=N1 → OC[C@H]1C[C@@H]2CC(CF)=NNN12: 29.5, -28.2
C#CPC.N=C/C(Cl)=C/O → CPC1=CNC=C(Cl)C1O: 31.3, -52.2
C=C1OC=C1Br.N#CCC(=N)Cl → N#CC[C@]1(Cl)NCC2=C(Br)[C@H]1O2: 35.1, 8.4
C=C1OC=C1Br.N#CCC(=N)Cl → N=C(Cl)CC1=NCC2=C(Br)C1O2: 37.3, 11.8
C/N=C(/Cl)C#N.O=c1ncoo1 → C/N=C(/Cl)C1=NC2N=C(OO2)O1: 71.3, 69.4